Lowest calculated barriers found (electronic energies, gas phase; relative to separate molecules; products apart, ions in contact; closed-shell steps only; ±0.6 kcal/mol)

From N=CC1NO1.OC1NC1=S
  N=C([S-])C=O.[NH2+]=CC1NO1   reaction energy -17.6 kcal/mol   barrier -4.5 kcal/mol

From N#CCC1=CC(F)O1
  N#CCC(=O)/C=C/F   reaction energy -21.9 kcal/mol   barrier 20.9 kcal/mol

From CO[C@@H]1OCS[C@@]1(O)Cl
  COC1OCSC1=O.Cl   reaction energy 0.2 kcal/mol   barrier 25.4 kcal/mol
  COC(OCS)C(=O)Cl   reaction energy 3.5 kcal/mol   barrier 46.5 kcal/mol
  COC1=C(O)SCO1.Cl   reaction energy 29.1 kcal/mol   barrier 48.4 kcal/mol
  [CH2-][S+]1OC(OC)C1(O)Cl   reaction energy 43.9 kcal/mol   barrier 64.4 kcal/mol

From CC[C@@H]1C=C(O)[C@]1(C)Br
  CC/C=C\C(O)=C(/C)Br   reaction energy -5.1 kcal/mol   barrier 39.1 kcal/mol
  C=C.C[C@@]1(Br)C=C[C@H]1O   reaction energy 32.9 kcal/mol   barrier 67.5 kcal/mol
  CC[C@@H]1CC(=O)[C@]1(C)Br   reaction energy -12.8 kcal/mol   barrier 69.3 kcal/mol
  CC[C@H](C=C=O)[C@@H](C)Br   reaction energy -9.7 kcal/mol   barrier 77.1 kcal/mol

From NC#CC=S.S=C1CSC1S
  NC1=C=CS[C@@]2(CS[C@H]2S)S1   reaction energy -25.2 kcal/mol   barrier 9.3 kcal/mol
  NC1=C=CSS[C@@]12CS[C@H]2S   reaction energy -29.3 kcal/mol   barrier 12.4 kcal/mol
  N[C][C@@H](C=S)S[C@@H]1SCC1=S   reaction energy -3.8 kcal/mol   barrier 24.2 kcal/mol

From CC(=O)OC#C[SiH2]ON
  C=C=O.NO[SiH2]C=C=O   reaction energy 1.0 kcal/mol   barrier 39.2 kcal/mol
  CC(=O)OC#C[SiH](N)O   reaction energy -75.3 kcal/mol   barrier 48.2 kcal/mol

From CC1(/C=C\N)OC=CS1
  C/C(=C/C=N)O/C=C\S   reaction energy 15.9 kcal/mol   barrier 26.0 kcal/mol
  CC(=C=CN)OCC=S   reaction energy 34.1 kcal/mol   barrier 57.9 kcal/mol
  C[C@@]12OC[C@@H](S1)[C@@H]2C=N   reaction energy 8.4 kcal/mol   barrier 63.0 kcal/mol

From CN(C)C(C)(C)N=C=O
  C=C(C)N(C)C.N=C=O   reaction energy 17.2 kcal/mol   barrier 30.2 kcal/mol
  C=C(C)N(C)C.N#CO   reaction energy 41.8 kcal/mol   barrier 31.5 kcal/mol
  CC(C)=NC(=O)N(C)C   reaction energy -6.0 kcal/mol   barrier 36.2 kcal/mol
  C=NC.CC(C)=NC=O   reaction energy 30.8 kcal/mol   barrier 49.5 kcal/mol
  CC(=O)/N=C(\C)N(C)C   reaction energy -2.3 kcal/mol   barrier 63.4 kcal/mol
  CN1CC(=O)NC1(C)C   reaction energy -11.5 kcal/mol   barrier 87.2 kcal/mol
  CN(C)C1(C)CC(=O)N1   reaction energy 8.4 kcal/mol   barrier 107.9 kcal/mol

From C=C/C(C[Si](C)(C)C)=[O+]/COC
  C=C/C(C[Si](C)(C)C)=[O+]/C.C=O   reaction energy 8.2 kcal/mol   barrier 68.6 kcal/mol

From C[C@@H]1S[C@H]1C=C=C=C(F)S
  C[C@@H]1S[C@H]1C=C=CC(F)=S   reaction energy -21.2 kcal/mol   barrier 41.7 kcal/mol
  C[C@@H]1S[C@H]1C=C=C=C=S.F   reaction energy 1.6 kcal/mol   barrier 46.0 kcal/mol

From CC1=C(C)C(=N)OCC1
  C/C(C#N)=C(\C)CCO   reaction energy 7.0 kcal/mol   barrier 63.2 kcal/mol
  C=C(C)C(C)=C=N.C=O   reaction energy 51.5 kcal/mol   barrier 73.2 kcal/mol
  CC1=CC[OH+]C([NH-])=C1C   reaction energy 62.2 kcal/mol   barrier 75.3 kcal/mol
  C=C/C(C)=C(/C)C(N)=O   reaction energy 0.1 kcal/mol   barrier 78.7 kcal/mol
  C=C1CCOC(N)=C1C   reaction energy 6.6 kcal/mol   barrier 93.3 kcal/mol
  C/C=C(\C)CCOC#N   reaction energy 25.8 kcal/mol   barrier 108.6 kcal/mol

From Cc1ncoc1C.O=NC1OC1=S
  CC1=N[C@@H]2ON([C@H]3OC3=S)[C@@]1(C)O2   reaction energy -16.9 kcal/mol   barrier 4.8 kcal/mol
  CC1=C(C)OC(O/N=C2/OC2=S)N1   reaction energy -2.5 kcal/mol   barrier 24.3 kcal/mol
  C=C1OC=N[C@@]1(C)[C@@]1(S)O[C@@H]1N=O   reaction energy -7.2 kcal/mol   barrier 29.1 kcal/mol
  C=C1N=CO[C@@]1(C)S[C@H]1O[C@H]1N=O   reaction energy -5.3 kcal/mol   barrier 29.8 kcal/mol